Ring opening, calculated reaction energy (gas phase, no zero-point energy; closed-shell steps only; machine-learned potential)

reaction energy in kJ/mol
C=C=C(C)C1=C(C)C(C)(P)O1 → C=C=C(C)C(=O)/C(C)=C(/C)P: -90 ± 3
CC/C(N)=C1\NC1=C=O → CCC(=[NH2+])C(=N)C#C[O-]: -115 ± 3
CC[C@H](C)C1=C[C@H](Cl)[C@@H]1C=O → CCC(C)C(=C/C=O)/C=C/Cl: -30 ± 3
O=C(O)SN1COC(O)=N1 → C=[N+](/N=C(\[O-])O)SC(=O)O: 50 ± 3
C#CC1=C(F)C2=NC=CC21 → C#CC1=CC=CN=C=C1F: 49 ± 3
COC1=NC(C)(Cl)C1=O → COC(=C=O)/N=C(\C)Cl: 84 ± 3
CC1=C2C(=S)CON2CC=N1 → C=C/N=C(/C)C1=NOCC1=S: 18 ± 3
SC1NCS1 → C=[NH+]C([S-])S: 78 ± 2
CO[C@]1(C)C=CO[C@]1(C)Br → CO/C(C)=C/[CH-]/[O+]=C(/C)Br: 220 ± 3
NN1CC1(O)C=S → [NH2+]=NC/C(O)=C\[S-]: 11 ± 2